Isomers, calculated energies in eV (gas phase, electronic energies; best shapes found; from a machine-learned potential, ±0.03 eV)

isomer,energy
C=C[C@@]1(NC)NC[C@H](F)[C@@H]1C,0.00
C=C/C(=N/C)[C@@H](C)[C@@H](F)CN,0.37
C=C=C(NC)[C@@H](C)[C@@H](F)CN,0.94
C=C=C(NC)C(C)[C-](F)C[NH3+],3.94

isomer,energy
NC(=O)COC(F)(F)F,0.00
N=C(O)COC(F)(F)F,0.53
N/C(O)=C/OC(F)(F)F,1.04